Substituent effects on [R]C1=CC(=O)OC1=O with ethanol (addition), computed (gas phase, no zero-point energy; relative to separate molecules; lowest routes found; from a machine-learned potential, ±0.5 kcal/mol)

R = carboxy: CCO.O=C1C=C(C(=O)O)C(=O)O1 → CCOC1(C(=O)O)CC(=O)OC1=O

| R | barrier (kcal/mol) | reaction energy (kcal/mol) |
|---|---|---|
| methyl | 44.9 | -11.5 |
| ethyl | 45.3 | -11.6 |
| methoxy | 45.3 | -14.2 |
| carboxy | 46.4 | -13.1 |
| silyl | 46.9 | -8.5 |
| ethynyl | 48.9 | -9.3 |